Calculated reaction energies (electronic energies, gas phase; products apart; closed-shell steps only; from a machine-learned potential, ±0.5 kcal/mol)

**CC(=N)N(C)CF**
- C=C(N)N(C)CF: ΔE 8.7 kcal/mol  ([1,3] hydrogen shift)
- CC#N.CNCF: ΔE 8.7 kcal/mol
- C/N=C(\C)NCF: ΔE 0.9 kcal/mol  ([1,3] shift of a group)
- C=C=N.CNCF: ΔE 36.6 kcal/mol
- CN/C(C)=N/CF: ΔE 0.5 kcal/mol  ([1,3] shift of a group)
- C=NC(C)=N.CF: ΔE 26.6 kcal/mol  (loss of fluoromethane)
- C.CN(C#N)CF: ΔE 16.5 kcal/mol  (loss of methane)